Computed reactions, easiest found (gas phase, no zero-point energy; products apart)

Start: C#CCOCP
  C=C=C.O=CP   barrier 46.8 ± 0.4 kcal/mol, ΔE 2.7 ± 0.4 kcal/mol
  C#CCO.C=P   barrier 52.1 ± 0.4 kcal/mol, ΔE 14.3 ± 0.4 kcal/mol
  C1=CPCOC1   barrier 56.2 ± 2.1 kcal/mol, ΔE -37.4 ± 0.4 kcal/mol
  C1OCP2CC12   barrier 57.2 ± 2.0 kcal/mol, ΔE -43.7 ± 0.4 kcal/mol